Isomers, calculated energies in kcal/mol (gas phase, no zero-point energy; best shapes found; from a machine-learned potential, ±0.6 kcal/mol)

isomer,energy
CCC1(Cl)CCSNC1,0.0
CC[C@H]1CNSC[C@H]1Cl,4.3
CCC(Cl)(C=N)CCS,10.0
C=NSCCC(Cl)CC,18.4
CCC1(Cl)CC[NH+]([S-])C1,18.9
C=CC(Cl)(CC)CNS,25.8